[R]N1C=CNC=C1: calculated barriers against R (gas phase, electronic energies; closed-shell steps only; lowest routes found; machine-learned potential)

R = dimethylphosphino: CP(C)N1C=CNC=C1 → CP(C)N1[C@H]2C=NC[C@H]21

| R | barrier (kcal/mol) | reaction energy (kcal/mol) |
|---|---|---|
| phenoxy | 69.6 ± 0.9 | 10.5 ± 0.9 |
| 4-(trifluoromethyl)phenyl | 75.4 ± 1.2 | 10.4 ± 1.1 |
| mercapto | 72.2 ± 0.6 | 10.6 ± 0.5 |
| methylsulfinyl | 74.6 ± 0.6 | 6.6 ± 0.6 |
| dimethylphosphino | 79.8 ± 2.1 | 10.0 ± 0.6 |
| aminomethyl | 75.9 ± 0.6 | 10.0 ± 0.6 |
| amino | 69.8 ± 0.5 | 9.2 ± 0.5 |
| hydroxy | 70.1 ± 0.5 | 8.8 ± 0.5 |
| 4-pyridyl | 75.8 ± 0.9 | 11.4 ± 0.9 |